Clc1ccccc1 with 8 partners: lowest calculated barriers found (gas phase, electronic energies; reactants and products apart; from a machine-learned potential, ±0.7 kcal/mol)

| partner | products | barrier (kcal/mol) | reaction energy (kcal/mol) |
|---|---|---|---|
| ozone | ClC1=C[C@H]2OOO[C@H]2C=C1 | 13 | -21 |
| methylborane | CBC1C=C(Cl)C=CC1 | 18 | 2 |
| formonitrile oxide | ClC1=CC=C[C@H]2ON=C[C@@H]12 | 20 | -12 |
| performic acid | ClC1=CC=C[C@H]2O[C@@H]12.O=CO | 27 | -19 |
| cyclopentadiene | Cl[C@@]12C=C[C@@H](C=C1)[C@H]1CC=C[C@H]12 | 32 | 3 |
| vinyl alcohol | O[C@H]1C[C@@H]2C=C[C@@]1(Cl)C=C2 | 36 | 2 |
| hydroxyborane | OBC1C=CC(Cl)=CC1 | 38 | 2 |
| hydrogen bromide | ClC1(Br)C=CCC=C1 | 40 | 16 |